Calculated relative energies of isomers, kJ/mol (gas phase, electronic energies; best shapes found)

| isomer | energy |
|---|---|
| CC1(C)SC1(O)CN | 0 |
| CC(C)C(CN)=S=O | 59 ± 2 |
| CC(C)=C(CN)SO | 67 ± 2 |
| C=C(C)[C-](C[NH3+])SO | 242 ± 2 |

---

| isomer | energy |
|---|---|
| O=C(O)/C(O)=C/c1ccncc1 | 0 |
| O=C(O)C(=O)Cc1ccncc1 | 14 ± 4 |
| O=C1CC2(C=CN=CC2)OC1=O | 126 ± 4 |
| O=C1C[C@H]2C=CN=C[C@@H]2OC1=O | 147 ± 4 |
| O=C(O)C1=C[C@H]2C=CN=C[C@H]2O1 | 149 ± 4 |

---

| isomer | energy |
|---|---|
| C=NC(=C)CC | 0 |
| CN=C1CCC1 | 14 ± 2 |
| CNC1=CCC1 | 36 ± 2 |

---

| isomer | energy |
|---|---|
| C=C(C(C)(C)C)C(C)(P)C=O | 0 |
| C=C(/C(P)=C/OC)C(C)(C)C | 49 ± 3 |
| C=C(C(=P)COC)C(C)(C)C | 61 ± 3 |
| COC1CC(C(C)(C)C)=C1P | 63 ± 3 |